Computed reactions, easiest found (electronic energies, gas phase; products apart; ±0.8 kcal/mol)

Start: C=CC(CCC(C)=O)N=O
  C=CC1=NOC(C)(O)CC1   energy change -23.4 kcal/mol, barrier 29.3 kcal/mol
  C=C/C(CCC(C)=O)=[NH+]\[O-]   energy change -12.9 kcal/mol, barrier 42.5 kcal/mol  ([1,2] hydrogen shift)
  CC1=CC[C@H](N=O)[C@@H](C)O1   energy change -7.2 kcal/mol, barrier 50.2 kcal/mol
  C=C1CCC(N=O)CCO1   energy change 3.3 kcal/mol, barrier 56.2 kcal/mol
Start: C=C(O)[C@H](C=O)[C@H](Cl)C(C)=S
  C=C1O[C@@](C)(S)[C@@H](Cl)[C@H]1C=O   energy change -7.4 kcal/mol, barrier 35.6 kcal/mol
  C[C@H]1SCC(=O)[C@H](C=O)[C@@H]1Cl   energy change -23.1 kcal/mol, barrier 38.9 kcal/mol
  CC(=S)[C@@H](Cl)[C@@H]1C(=O)C[C@@H]1O   energy change 0.1 kcal/mol, barrier 40.0 kcal/mol
  CC(=S)[C@@H](Cl)[C@@H]1C(=O)C[C@H]1O   energy change -0.1 kcal/mol, barrier 42.8 kcal/mol
  CC1=C(Cl)[C@@H](C=O)[C@@](C)(O)S1   energy change -20.9 kcal/mol, barrier 52.7 kcal/mol
  C=C1O[C@@H](O)[C@@H]1[C@H](Cl)C(C)=S   energy change 9.7 kcal/mol, barrier 55.8 kcal/mol
  C=C(O)C(C=O)/C(Cl)=C(/C)S   energy change 0.5 kcal/mol, barrier 57.2 kcal/mol  ([1,3] hydrogen shift)
  CC(=O)[C@H](C=O)[C@H](Cl)C(C)=S   energy change -11.4 kcal/mol, barrier 59.0 kcal/mol  ([1,3] hydrogen shift)
  C=C=O.CC(=S)C(Cl)CC=O   energy change 15.6 kcal/mol, barrier 88.6 kcal/mol  (loss of ketene)